Calculated start, saddle point and product (gas phase, electronic energies; ±0.3 kcal/mol)

C=CC/C=C/C=C/C → C[C@@H]1C=C[C@@H]2C[C@@H]2C1

20
reactant, positions in Å
C -0.12 -0.63 0.64
C 1.07 -0.23 0.18
C 1.55 1.16 0.20
C 0.78 2.24 0.03
C -0.60 -2.05 0.58
C -1.86 -2.19 -0.23
C -1.99 -2.98 -1.29
C 1.27 3.65 0.10
H -0.79 0.10 1.08
H 1.76 -0.97 -0.22
H 2.62 1.31 0.35
H -0.28 2.09 -0.17
H 0.18 -2.69 0.16
H -0.80 -2.40 1.60
H -2.71 -1.59 0.10
H -2.92 -3.05 -1.83
H -1.16 -3.58 -1.64
H 0.79 4.19 0.92
H 2.35 3.68 0.27
H 1.04 4.19 -0.81

20
transition state, 43.1 kcal/mol above the reactant
C -0.04 -0.83 1.64
C 1.21 -0.42 1.16
C 1.33 0.67 0.31
C 0.22 1.27 -0.29
C -0.62 -2.11 1.16
C -1.25 -1.20 0.14
C -0.69 -0.64 -1.00
C 0.39 2.28 -1.38
H -0.72 -0.11 2.07
H 2.02 -1.14 1.17
H 2.30 0.86 -0.13
H -0.70 1.35 0.28
H 0.13 -2.79 0.76
H -1.33 -2.62 1.80
H -2.23 -0.83 0.43
H -1.36 -0.17 -1.71
H 0.23 -1.02 -1.40
H 0.45 3.30 -0.98
H 1.30 2.10 -1.95
H -0.45 2.26 -2.08

20
product, -13.2 kcal/mol relative to the reactant
C -0.21 -0.82 1.65
C 1.07 -0.11 1.40
C 1.19 0.78 0.42
C 0.06 1.10 -0.53
C -0.53 -2.11 0.94
C -1.21 -0.83 0.53
C -0.80 -0.14 -0.76
C 0.59 1.65 -1.85
H -0.59 -0.74 2.66
H 1.91 -0.32 2.05
H 2.13 1.30 0.27
H -0.57 1.87 -0.06
H 0.23 -2.49 0.26
H -1.10 -2.85 1.47
H -2.24 -0.73 0.82
H -1.69 0.12 -1.33
H -0.22 -0.83 -1.38
H 1.16 2.57 -1.69
H 1.24 0.92 -2.32
H -0.23 1.87 -2.53

Bond lengths, start to saddle to product (Å; atoms in order): C1–C6 2.49, 1.96, 1.50; C4–C7 6.05, 2.23, 1.53